Calculated reactions, lowest barriers found (gas phase, no zero-point energy; reactants and products apart; from a machine-learned potential)

CC(=O)NC(=S)NCF
→ CC(=O)/N=C(/S)NCF: barrier 151 ± 3 kJ/mol, ΔE = 66 ± 3 kJ/mol  ([1,3] hydrogen shift)
→ CC(=N)O.FCN=C=S: barrier 175 ± 3 kJ/mol, ΔE = 143 ± 3 kJ/mol
→ CC(=O)N/C(S)=N\CF: barrier 194 ± 3 kJ/mol, ΔE = 80 ± 3 kJ/mol  ([1,3] hydrogen shift)
→ C/C(O)=N\C(=S)NCF: barrier 194 ± 3 kJ/mol, ΔE = 61 ± 3 kJ/mol  ([1,3] hydrogen shift)
→ CC(=O)NC1=NCS1.F: barrier 239 ± 3 kJ/mol, ΔE = 140 ± 3 kJ/mol  (loss of hydrogen fluoride)
→ C/C([O-])=N\C(=S)[NH2+]CF: barrier 252 ± 3 kJ/mol, ΔE = 174 ± 3 kJ/mol  ([1,3] hydrogen shift)
→ C=NC(=S)NC(C)=O.F: barrier 262 ± 3 kJ/mol, ΔE = 119 ± 3 kJ/mol  (loss of hydrogen fluoride)


NC(=S)NC(F)F
→ N/C(S)=N\C(F)F: barrier 153 ± 2 kJ/mol, ΔE = 46 ± 2 kJ/mol  ([1,3] hydrogen shift)
→ N=C(S)NC(F)F: barrier 164 ± 2 kJ/mol, ΔE = 51 ± 2 kJ/mol  ([1,3] hydrogen shift)
→ [NH3+]/C([S-])=N/C(F)F: barrier 194 ± 2 kJ/mol, ΔE = 110 ± 2 kJ/mol  ([1,3] hydrogen shift)
→ N=C([S-])[NH2+]C(F)F: barrier 220 ± 2 kJ/mol, ΔE = 141 ± 2 kJ/mol  ([1,3] hydrogen shift)
→ N=C=S.NC(F)F: barrier 233 ± 2 kJ/mol, ΔE = 70 ± 2 kJ/mol
→ F.NC(=S)/N=C/F: barrier 234 ± 2 kJ/mol, ΔE = 75 ± 2 kJ/mol  (loss of hydrogen fluoride)


CNC1(C)CO1.N=NC=O
→ CC1(NCN/N=C\O)CO1: barrier 168 ± 3 kJ/mol, ΔE = -109 ± 3 kJ/mol  (addition)


CO/C(=C/O)OC(C)CN
→ C=CCN.COC(=O)CO: barrier 165 ± 3 kJ/mol, ΔE = -36 ± 3 kJ/mol
→ C=CCN.CO/C(O)=C/O: barrier 289 ± 3 kJ/mol, ΔE = 82 ± 3 kJ/mol
→ COC(C)CN.O=C=CO: barrier 310 ± 3 kJ/mol, ΔE = 109 ± 3 kJ/mol


NCCN=S.O=C=C(Br)CO
→ NC/C=N/SC(Br)(C=O)CO: barrier 76 ± 9 kJ/mol, ΔE = -195 ± 9 kJ/mol  (addition)


CC[C@@H](C)O[C@@H]1CO1
→ CCC(C)OCC=O: barrier 217 ± 2 kJ/mol, ΔE = -60 ± 1 kJ/mol


CC#CNC(=S)NC(N)=O
→ CC#C/N=C(/S)NC(N)=O: barrier 164 ± 3 kJ/mol, ΔE = 43 ± 3 kJ/mol  ([1,3] hydrogen shift)
→ CC#CN=C=S.N=C(N)O: barrier 172 ± 3 kJ/mol, ΔE = 137 ± 3 kJ/mol
→ CC#C/N=C([S-])\[NH+]=C(\N)O: barrier 182 ± 3 kJ/mol, ΔE = 147 ± 3 kJ/mol  ([1,5] hydrogen shift)
→ CC#CNC(=S)NC(=N)O: barrier 237 ± 3 kJ/mol, ΔE = 67 ± 3 kJ/mol  ([1,3] hydrogen shift)
→ CC#CNC(=S)N=C=O.N: barrier 238 ± 3 kJ/mol, ΔE = 118 ± 3 kJ/mol  (loss of ammonia)
→ CC#CNC(N)=S.N=C=O: barrier 256 ± 3 kJ/mol, ΔE = 76 ± 3 kJ/mol  (loss of isocyanic acid)


C=C[C@@H](OC)O[C@H](C)COC
→ C/C=C/OC.COCC(C)=O: barrier 188 ± 2 kJ/mol, ΔE = 10 ± 2 kJ/mol
→ C=CC(O)OC.C=CCOC: barrier 283 ± 2 kJ/mol, ΔE = 72 ± 2 kJ/mol
→ C=CC(=O)OC.CCCOC: barrier 400 ± 9 kJ/mol, ΔE = -63 ± 2 kJ/mol